Easiest reactions found, calculated (gas phase, no zero-point energy; relative to separate molecules; products apart, ions in contact; closed-shell steps only)

N=CCl.NN
→ C#N.N[NH3+].[Cl-]: activation energy 27 ± 1 kJ/mol; ΔE = -59 ± 1 kJ/mol  (loss of chloride)
→ Cl.N=CNN: activation energy 75 ± 2 kJ/mol; ΔE = -57 ± 1 kJ/mol

CC(C)C=N.CO
→ COC(N)C(C)C: activation energy 166 ± 2 kJ/mol; ΔE = -71 ± 2 kJ/mol  (addition)
→ CCC.COC=N: activation energy 366 ± 2 kJ/mol; ΔE = -23 ± 2 kJ/mol

C=C(C(=S)N=S)[C@@H]1C[C@H]1Cl
→ [S-]C1=C([C@@H]2C[C@H]2Cl)C[S+]=N1: activation energy 78 ± 9 kJ/mol; ΔE = -28 ± 9 kJ/mol  (ring closure (ring of 5))
→ C#C[C@@H]1C[C@H]1Cl.S=C=NS: activation energy 153 ± 9 kJ/mol; ΔE = +48 ± 9 kJ/mol
→ C=C([C@@H]1C[C@H]1Cl)N1SC1=S: activation energy 166 ± 9 kJ/mol; ΔE = -17 ± 9 kJ/mol
→ C=C1C(=S)N(S)[C@@]2(Cl)C[C@@H]12: activation energy 223 ± 9 kJ/mol; ΔE = -148 ± 9 kJ/mol

CCO.N=CC(F)F
→ CCOC(N)C(F)F: activation energy 179 ± 2 kJ/mol; ΔE = -79 ± 2 kJ/mol  (addition)
→ CCNC(O)C(F)F: activation energy 312 ± 2 kJ/mol; ΔE = -91 ± 2 kJ/mol
→ CC=O.F.N=CCF: activation energy 328 ± 3 kJ/mol; ΔE = +27 ± 2 kJ/mol  (loss of hydrogen fluoride)
→ CCOC=N.FCF: activation energy 360 ± 2 kJ/mol; ΔE = -25 ± 2 kJ/mol

N=Cc1ccco1
→ N=C=C/C=C\C=O: activation energy 373 ± 2 kJ/mol; ΔE = +95 ± 2 kJ/mol
→ N=CC#CCC=O: activation energy 379 ± 2 kJ/mol; ΔE = +152 ± 2 kJ/mol
→ N=C=C1C=CCO1: activation energy 394 ± 2 kJ/mol; ΔE = +141 ± 2 kJ/mol  ([1,5] hydrogen shift)
→ C#N.c1ccoc1: activation energy 441 ± 2 kJ/mol; ΔE = +57 ± 2 kJ/mol  (loss of hydrogen cyanide)

C[C@]1(O)C[C@@H](CSCF)C1
→ CC(=O)CC(C)CSCF: activation energy 313 ± 3 kJ/mol; ΔE = -64 ± 3 kJ/mol
→ C.O=C1CC(CSCF)C1: activation energy 375 ± 3 kJ/mol; ΔE = +39 ± 3 kJ/mol  (loss of methane)

CCC1(N)CCC1=O
→ CCC1=CCC1=O.N: activation energy 304 ± 2 kJ/mol; ΔE = +71 ± 2 kJ/mol  (loss of ammonia)
→ CCC1(N)CC=C1O: activation energy 344 ± 2 kJ/mol; ΔE = +60 ± 2 kJ/mol

CCOC1(O)C[SiH2]C=N1
→ CC=O.OC1=NC[SiH2]C1: activation energy 168 ± 3 kJ/mol; ΔE = +5 ± 3 kJ/mol  (loss of acetaldehyde)
→ CCO.O=C1C[SiH2]C=N1: activation energy 185 ± 3 kJ/mol; ΔE = +47 ± 3 kJ/mol  (loss of ethanol)
→ CCO.OC1=NC=[SiH]C1: activation energy 248 ± 3 kJ/mol; ΔE = +144 ± 3 kJ/mol  (loss of ethanol)
→ CCOC(=O)/N=C\[SiH2]C: activation energy 261 ± 3 kJ/mol; ΔE = -38 ± 3 kJ/mol